Easiest reactions found, calculated (gas phase, electronic energies; reactants and products apart; closed-shell steps only)

C=CC1(C)NO1.ClC1CC=NS1
→ C[C@@H](N1C=C[C@@H](Cl)S1)[C@]1(C)NO1: activation energy 36.4 ± 0.8 kcal/mol   ΔE = -13.3 ± 0.8 kcal/mol  (addition)

---

C/C=C(/O)N=O.NC(F)OC=O
→ C=C[C@@](O)(N=O)[C@@H](O)O[C@H](N)F: activation energy 46.2 ± 0.8 kcal/mol   ΔE = +6.4 ± 0.8 kcal/mol  (addition)
→ C[C@@H](OCO[C@H](N)F)C(=O)N=O: activation energy 64.4 ± 2.2 kcal/mol   ΔE = +12.2 ± 2.2 kcal/mol  (addition)

---

C#C[C@@]1(N)CC=C[C@H]1C
→ C=C[C@H]1C=C=C(N)[C@@H]1C: activation energy 74.4 ± 0.6 kcal/mol   ΔE = +27.0 ± 0.6 kcal/mol  ([3,3] sigmatropic shift)
→ C#CC(=N)C(C)/C=C\C: activation energy 99.9 ± 0.7 kcal/mol   ΔE = +9.7 ± 0.6 kcal/mol

---

C/C(N)=C(/C)C(C)(N)S
→ CC(=N)/C(C)=C(\C)N.S: activation energy 26.0 ± 0.6 kcal/mol   ΔE = +8.2 ± 0.6 kcal/mol  (loss of hydrogen sulfide)
→ C/C(N)=C(/C)C(C)([NH3+])[S-]: activation energy 30.4 ± 0.6 kcal/mol   ΔE = +21.5 ± 0.6 kcal/mol  ([1,3] hydrogen shift)

---

C/C=C(\C)NNC
→ C=N.CCC(C)=N: activation energy 38.7 ± 0.6 kcal/mol   ΔE = -10.3 ± 0.5 kcal/mol
→ CC/C(C)=N/NC: activation energy 54.7 ± 0.5 kcal/mol   ΔE = -11.9 ± 0.5 kcal/mol  ([1,3] hydrogen shift)

---

C#CC(Cl)(CCl)OCC
→ C#C/C(=C\Cl)OCC.Cl: activation energy 41.5 ± 0.6 kcal/mol   ΔE = +16.3 ± 0.6 kcal/mol  (loss of hydrogen chloride)
→ C=C=C(Cl)CCl.CC=O: activation energy 49.8 ± 0.6 kcal/mol   ΔE = +5.8 ± 0.7 kcal/mol  (loss of acetaldehyde)
→ CC1CC(Cl)=C(CCl)O1: activation energy 64.7 ± 0.6 kcal/mol   ΔE = -36.8 ± 0.6 kcal/mol
→ CCOC=C=C(Cl)CCl: activation energy 73.1 ± 0.6 kcal/mol   ΔE = -2.2 ± 0.6 kcal/mol  ([1,3] shift of a group)
→ ClCC1=C(Cl)CCCO1: activation energy 78.2 ± 0.6 kcal/mol   ΔE = -38.1 ± 0.6 kcal/mol

---

CC1=C2NC12.FC/C(Cl)=C/Cl
→ [C-]#[N+]/C=C(/C)C(Cl)(CF)CCl: activation energy 23.6 ± 0.8 kcal/mol   ΔE = -84.1 ± 0.8 kcal/mol
→ CC1=CN[C@@H]1[C@H](F)/C(Cl)=C/Cl: activation energy 34.9 ± 0.8 kcal/mol   ΔE = -72.6 ± 0.8 kcal/mol

---

CCC1=CC(Cl)C=NC1
→ CCc1cccnc1.Cl: activation energy 30.6 ± 0.7 kcal/mol   ΔE = -15.0 ± 0.6 kcal/mol  (loss of hydrogen chloride)
→ CCC1=C=CC=NC1.Cl: activation energy 57.6 ± 0.7 kcal/mol   ΔE = +57.4 ± 0.6 kcal/mol  (loss of hydrogen chloride)
→ CCC1=CC=C=NC1.Cl: activation energy 64.5 ± 2.1 kcal/mol   ΔE = +58.4 ± 0.6 kcal/mol  (loss of hydrogen chloride)